Calculated reactions, lowest barriers found (gas phase, electronic energies; products apart; machine-learned potential)

# CO/C=C(/C)NOC

| product | barrier (kcal/mol) | reaction energy (kcal/mol) |
|---|---|---|
| C=O.COCC(C)=N | 27.9 ± 0.6 | -25.9 ± 0.6 |
| C=O.CO/C=C(/C)N | 37.1 ± 2.1 | -24.3 ± 0.6 |
| COC(OC)C(C)=N | 39.0 ± 2.1 | -41.5 ± 0.6 |
| CON[C@@]1(C)O[C@H]1C | 74.2 ± 0.7 | -3.2 ± 0.6 |